Isomers, calculated energies in eV (electronic energies, gas phase; best shapes found; ±0.04 eV)

isomer,energy
C#C[SiH2]Cc1ccc(OC)cc1,0.00
C=C1[SiH2]C1c1ccc(OC)cc1,0.81
C#C[Si@@H]1C[C@]12C=C[C@@H](OC)C=C2,2.06